[1,4] hydrogen shift, calculated (gas phase, electronic energies; closed-shell steps only; ±0.6 kcal/mol)

barrier in kcal/mol
O/C=C(O)/C=N/S>>[O-]C(=C\O)/C=[NH+]/S  21.8
CNC1=C=CCNS1>>[CH2-]/[NH+]=C1\C=CCNS1  24.3
C[N+](C)=C1CC1[N+](=O)[O-]>>CN(C)C1=CC1[N+](=O)O  26.9
CCC/N=N\C#CF>>CC/C=N/N=C/[C]F  37.6
CN[C@]1(F)N=CC[C@@H]1N>>C[NH2+][C@]1(F)[N-]C=C[C@@H]1N  46.2
CCB(C)C#CN(C)C>>C=[N+](C)/[C-]=C/B(C)CC  66.5